Loss of ammonia, calculated barrier and reaction energy (gas phase, electronic energies; products apart; closed-shell steps only; ±2 kJ/mol)

barrier, reaction energy in kJ/mol
C/N=C(\C)OCC(N)O>>C/N=C(\C)OCC=O.N  183  59
CC1=NSN[C@@H](N)[C@@H]1O>>CC1=NSN=CC1O.N  235  51
CC(O)(CON)NCO>>CC(O)(C=O)NCO.N  299  -125
NCCCCCN>>C=CCCCN.N  309  57
NCCCCC1CC1>>C=CCCC1CC1.N  312  59
NC(=O)CCCCF>>N.O=C=CCCCF  322  164